Lowest calculated barriers found (gas phase, electronic energies; products apart; from a machine-learned potential)

CCC(C)SC(=O)F
1. C=CCC.OC(F)=S; Ea = 220 ± 2 kJ/mol   ΔE = 151 ± 2 kJ/mol
2. C/C=C\C.OC(F)=S; Ea = 224 ± 2 kJ/mol   ΔE = 145 ± 2 kJ/mol
3. C/C=C/C.O=C(F)S; Ea = 267 ± 2 kJ/mol   ΔE = 106 ± 2 kJ/mol
4. C[C@@H]1CC[C@](O)(F)S1; Ea = 367 ± 2 kJ/mol   ΔE = 11 ± 2 kJ/mol
CN[SiH2]/C(F)=N/SC
1. CN[SiH2]F.[C-]#[N+]SC; Ea = 86 ± 2 kJ/mol   ΔE = -54 ± 2 kJ/mol
2. CN[SiH]=C=NSC.F; Ea = 250 ± 2 kJ/mol   ΔE = 180 ± 2 kJ/mol
3. CN/[SiH]=C(\F)NSC; Ea = 263 ± 2 kJ/mol   ΔE = 155 ± 2 kJ/mol
F[C@@]1(Cl)O[C@H]2N[C@H]21
1. N=CC(Cl)C(=O)F; Ea = 148 ± 2 kJ/mol   ΔE = -180 ± 2 kJ/mol
2. FC1(Cl)[CH-][NH+]=CO1; Ea = 183 ± 9 kJ/mol   ΔE = -11 ± 2 kJ/mol
3. O=CN/C=C(\F)Cl; Ea = 183 ± 2 kJ/mol   ΔE = -159 ± 2 kJ/mol
4. FC1(Cl)CN=CO1; Ea = 245 ± 2 kJ/mol   ΔE = -179 ± 2 kJ/mol
5. FC1(Cl)C=NCO1; Ea = 284 ± 2 kJ/mol   ΔE = -154 ± 2 kJ/mol
C[C@@]12C[C@H]1CCO[C@H]2O
1. C[C@@]1(C=O)C[C@H]1CCO; Ea = 132 ± 2 kJ/mol   ΔE = -124 ± 2 kJ/mol